Computed activation energies (gas phase, no zero-point energy; ±3 kJ/mol)

C=C1OC1=C=C(C)/N=C(/C)[SiH3]

| product | barrier (kJ/mol) | kind |
|---|---|---|
| C=C1C(=O)/C1=C(C)/N=C(/C)[SiH3] | 139 | [1,3] shift of a group |
| C=C1O/C1=C1\[SiH2]C(C)N=C1C | 150 |  |